[R]C=N with 1-methoxybutadiene ([4+2] cycloaddition): computed barriers against R (gas phase, no zero-point energy; relative to separate molecules; lowest routes found; ±0.03 eV)

R = methyl: C=C/C=C/OC.CC=N → CO[C@H]1C=CCN[C@H]1C

barrier relative to R = H, reaction energy (eV)
chloro: +0.25, -1.34
fluoromethyl: -0.04, -1.36
methyl: -0.10, -1.17
ethyl: +0.18, -1.25
H: 0.00, -1.32
(R = H: 1.25 eV)